Calculated reactions (gas phase, no zero-point energy; relative to separate molecules; closed-shell steps only; from a machine-learned potential)

Reactions of BC(=C)N1CN1.O=C=CC(O)F
* BC(=C)N1CN1.F.O=C=CC=O, activation energy 15 ± 1 kcal/mol  (loss of hydrogen fluoride)
* C=C([BH2-]CC#[O+])N1CN1.O=CF, activation energy 52 ± 1 kcal/mol

---

Reactions of C/C=C(\Cl)C(C)(P)CC
* CC[C@]1(C)P[C@]1(Cl)CC, activation energy 58 ± 2 kcal/mol
* CC[C@]1(C)P[C@@]1(Cl)CC, activation energy 58 ± 2 kcal/mol

---

Reactions of OC1CS[SiH2]1
* C=CO.[SiH2]=S, activation energy 35 ± 1 kcal/mol  (retro-[2+2] cycloaddition)
* O=CC[SiH2]S, activation energy 37 ± 1 kcal/mol
* SCC1O[SiH2]1, activation energy 47 ± 1 kcal/mol
* O[SiH2]C1CS1, activation energy 50 ± 1 kcal/mol
* OCC1[SiH2]S1, activation energy 62 ± 1 kcal/mol
* O=CC[S+]=[SiH-].[H][H], activation energy 64 ± 1 kcal/mol  (loss of hydrogen)
* CS[SiH2]C=O, activation energy 85 ± 1 kcal/mol